Computed reactions, easiest found (electronic energies, gas phase; reactants and products apart; closed-shell steps only; from a machine-learned potential)

Reactions of C=C/C=N/CCc1ccccc1

| product | barrier (kJ/mol) | reaction energy (kJ/mol) |
|---|---|---|
| C=C[C@H]1[C@H]2C=C[C@@H]3C(=C2)CCN13 | 260 ± 4 | 211 ± 4 |
| C=C[C@H]1N=CC[C@]12C=CC=CC2 | 309 ± 4 | 89 ± 4 |
| C/C=C\N1CC1c1ccccc1 | 322 ± 4 | 73 ± 4 |
| C=C[C@H]1N=CC[C@H]2C=CC=C[C@H]12 | 441 ± 4 | 84 ± 4 |


Reactions of C=C(C)NBCF

| product | barrier (kJ/mol) | reaction energy (kJ/mol) |
|---|---|---|
| CC(C)=NBCF | 318 ± 2 | 22 ± 2 |
| C=C(C)NB(C)F | 356 ± 2 | -223 ± 2 |
| CC1(F)CCBN1 | 380 ± 2 | -99 ± 2 |
| C=C1C[BH-](CF)[NH2+]1 | 402 ± 2 | 134 ± 2 |


Reactions of CCCCCP(=O)(O)O

| product | barrier (kJ/mol) | reaction energy (kJ/mol) |
|---|---|---|
| CCCCCP(=O)([O-])[OH2+] | 191 ± 3 | 136 ± 3 |
| CCCCC=P(O)(O)O | 292 ± 3 | 188 ± 3 |
| CCCC/C=[P+](/[O-])O.O | 334 ± 3 | 287 ± 3 |
| CCCCCO.O=PO | 431 ± 3 | 235 ± 3 |
| CCCC(C)O.O=PO | 468 ± 3 | 221 ± 3 |
| CCC1CC[PH](O)(O)O1 | 470 ± 3 | 181 ± 3 |


Reactions of Br.C/N=C\OC(F)(F)F

| product | barrier (kJ/mol) | reaction energy (kJ/mol) |
|---|---|---|
| C/N=C\Br.OC(F)(F)F | 107 ± 3 | -18 ± 3 |
| CBr.N=COC(F)(F)F | 242 ± 3 | -8 ± 3 |


Reactions of BrC/N=C\c1cccs1

| product | barrier (kJ/mol) | reaction energy (kJ/mol) |
|---|---|---|
| C=N/C=C1/SC=CC1Br | 129 ± 3 | 65 ± 3 |
| Br/C=N\C=C1/CC=CS1 | 188 ± 3 | 45 ± 3 |
| Br/C=N/[C@H]1[C@@H]2C=CS[C@@H]21 | 267 ± 9 | 103 ± 3 |
| BrCN[C]c1cccs1 | 330 ± 3 | 136 ± 3 |
| Br[C@H]1N=C[C@]12C=CCS2 | 350 ± 3 | 107 ± 3 |
| BrCN=C=C1C=CCS1 | 408 ± 3 | 104 ± 3 |


Reactions of OCC/C=N\CO

| product | barrier (kJ/mol) | reaction energy (kJ/mol) |
|---|---|---|
| C=CNCO.C=O | 188 ± 2 | 74 ± 2 |
| C=O.N=CCCO | 193 ± 2 | 51 ± 2 |
| C=N/C=C/CO.O | 266 ± 2 | 51 ± 2 |
| C=NC(O)CCO | 291 ± 2 | -22 ± 2 |